Lowest calculated barriers found (gas phase, no zero-point energy; products apart; closed-shell steps only; ±0.5 kcal/mol)

From NOCCCCCl

| product | barrier (kcal/mol) | reaction energy (kcal/mol) | kind |
|---|---|---|---|
| C=CCCON.Cl | 60 | 20 | loss of hydrogen chloride |
| C=CCCCl.NO | 69 | 17 |  |